Hydrogen shift, carried by another molecule: 5 computed examples (gas phase, electronic energies; reactants and products apart; closed-shell steps only)

(barrier, reaction energy; kJ/mol)
- C/N=C1/C=CO1.O=CCC(F)=S → C/N=C1/C=CO1.O/C=C\C(F)=S: 66 ± 4, -30 ± 4
- NC1=CC1.NN → N=C1CC1.NN: 144 ± 2, -55 ± 2
- C=C(S)SNC.Fc1[nH]c[c-][nH+]1 → C=C(S)SNC.Fc1ncc[nH]1: 157 ± 4, -216 ± 4
- CC(=O)NC1=CC1.CS → C/C(O)=N/C1=CC1.CS: 216 ± 3, +45 ± 3
- N.N#CC1=CC1 → N.N#CC1C=C1: 278 ± 2, -6 ± 2